Loss of ketene: 6 computed examples (electronic energies, gas phase; closed-shell steps only)

(barrier; kJ/mol)
CC(=O)Cc1ccc(NC(C)=O)s1>>C=C=O.CC(=O)Cc1ccc(N)s1  332 ± 4
CC(=O)C(C)(C)C(C)Cl>>C=C=O.CC(C)C(C)Cl  379 ± 3
CC(=O)C(C)/C=C/C=O>>C/C=C\CC=O.C=C=O  283 ± 2
CC(=O)Nc1ccc(C(=O)O)s1>>C=C=O.N=C1CC=C(C(=O)O)S1  351 ± 4
C=Cc1ccc(C(C)=O)s1>>C=C=O.C=Cc1cccs1  346 ± 3
CC(=O)Nc1ccc([SiH3])s1>>C=C=O.Nc1ccc([SiH3])s1  333 ± 3